Computed reactions, easiest found (gas phase, no zero-point energy; products apart; closed-shell steps only; machine-learned potential, ±0.8 kcal/mol)

reaction, barrier, reaction energy (kcal/mol)
CN(C)CC(=O)O/N=C\Cl>>C=C(O)O/N=C\Cl.C=NC,72,+34
CN(C)CC(=O)O/N=C\Cl>>CN(C)CC(=O)ON[C]Cl,73,+32
CN(C)CC(=O)O/N=C\Cl>>CN(C)/C=C(/O)O/N=C\Cl,74,+22
CN(C)CC(=O)O/N=C\Cl>>CN(C)C=C=O.O=NCCl,79,+54
N#CC(F)Cc1ccncc1>>F.N#C/C=C/c1ccncc1,63,+5
N#CC(F)Cc1ccncc1>>C=C1C=CN=CC1N=C=CF,76,+68
OCCC(F)Oc1ccccc1>>O=C1C=CC=CC1.OC/C=C/F,66,+44
OCCC(F)Oc1ccccc1>>C=CC(F)Oc1ccccc1.O,70,+15
OCCC(F)Oc1ccccc1>>C=O.CC(F)Oc1ccccc1,96,+18